Calculated relative energies of isomers, kJ/mol (electronic energies, gas phase; best shapes found; from a machine-learned potential, ±3 kJ/mol)

C/C=C(\C)C(C)C=C=S  0
C=CC(C)(C=C=S)CC  9
CC[C@@]1(C)C(=C=S)[C@H]1C  43
C/C=C(/C)C(C)C#CS  54
C=C(CC)C(C)C#CS  59
C=CC(C)(C#CS)CC  59